Isomers, calculated energies in kcal/mol (electronic energies, gas phase; best shapes found)

isomer,energy
C=C/C=C(\[O-])CC,0
C=C[CH-]/C(O)=C\C,27 ± 1
C=C[CH-]/C(O)=C/C,29 ± 1
C/C=C\C1([O-])CC1,37 ± 1
C=[C-]/C=C(\O)CC,42 ± 1
CCC1=C[CH-]CO1,45 ± 2
[CH-]=C(CC)OC=C,59 ± 1

isomer,energy
CN1C=N[Si@H](C)[C@H]1N,0
CN/C=N\[SiH](C)C=N,11 ± 1
[C-]#[N+][Si@H](C)[C@@H](N)NC,14 ± 1
C=[SiH]/N=C\N(C)CN,42 ± 1
CN1C=N[Si-](C)C1[NH3+],54 ± 1

isomer,energy
CCC(Cl)=C=C(C)F,0
CCC(C)=C=C(F)Cl,5 ± 1
CCC(C)(F)C#CCl,6 ± 1

isomer,energy
CC(CO)=C1C=CC(=[NH2+])C=C1,0
C[C@H]1[C@@H](O)C12C=CC(=[NH2+])C=C2,9 ± 1
C/C(C=[OH+])=C1\C=CC(N)=CC1,19 ± 1

isomer,energy
C/C(C#N)=C/S,0
CC1(C#N)CS1,3 ± 1
C=C(C#N)CS,6 ± 1
C=C1CSC1=N,13 ± 1
C=C1[C]NSC1,46 ± 1

isomer,energy
C=CC/C=C(\C)[O-],0
C=CC/C=C(\[CH2-])O,27 ± 1
C=CC/[C-]=C(\C)O,38 ± 1
C=[C-]C/C=C(\C)O,45 ± 1
[CH-]=CC/C=C(\C)O,46 ± 1

isomer,energy
C[C@H]1C(=O)OC[C@H]1C,0
C=C(C)C(C)OC=O,19 ± 1
C/C=C(/C)COC=O,21 ± 1
C=C1CO[C@H](O)[C@H]1C,27 ± 1
C=CC1(C)COCO1,39 ± 1

isomer,energy
CCC(NC)=C(C)C,0
C=C(C)C(CC)NC,3 ± 1
C/C=C(/[NH2+]C)[C-](C)C,62 ± 1

isomer,energy
CC/C=C(\C)[O-],0
[CH2-]/C(O)=C\CC,26 ± 1
CC/[C-]=C(\C)O,37 ± 1
C[CH-]/C=C(\C)O,39 ± 2

isomer,energy
CCC([SiH3])=C=O,0
C=C(O)C(=C)[SiH3],13 ± 1
OC1=C([SiH3])CC1,16 ± 1